Calculated reactions (electronic energies, gas phase; closed-shell steps only; ±0.6 kcal/mol)

# C=C1ON(C)OC1C

| product | barrier (kcal/mol) | kind |
|---|---|---|
| CC1CC1=O.CN=O | 42 |  |
| C=NOC(C)C(=C)O | 47 |  |
| C=NOC(=C)C(C)O | 58 |  |
| C=C1OCNOC1C | 77 |  |